c1cc[nH]c1 with 6 partners: lowest computed barriers found (electronic energies, gas phase; relative to the pair in contact; products in contact; closed-shell steps only; from a machine-learned potential, ±2 kJ/mol)

hydroperoxide ion: OO.[c-]1cc[nH]c1, barrier 28 kJ/mol, ΔE 26 kJ/mol
ammonium: C1=CC[NH+]=C1.N, barrier 59 kJ/mol, ΔE -6 kJ/mol
methaniminium: NCC1C=CC=[NH+]1, barrier 4 kJ/mol, ΔE -41 kJ/mol
azide ion: C1=C[C@@H]2N=N[N-][C@@H]2N1, barrier 227 kJ/mol, ΔE 128 kJ/mol
dihydrogen phosphate: [O-]P(O)(O)(O)c1ccc[nH]1, barrier 231 kJ/mol, ΔE 211 kJ/mol
nitrite: O=N[C@@H]1C=C[C@H]([O-])N1, barrier 292 kJ/mol, ΔE 189 kJ/mol